Computed reactions and their energies (electronic energies, gas phase; closed-shell steps only; ±0.6 kcal/mol)

# CN[C@H](C)[C@]12CN1N2
1. C=NC(=N)C(C)NC; energy change -51 kcal/mol
2. CNC(C)C1=[NH+][N-]C1; energy change 5 kcal/mol  (ring opening)
3. CNC(C)C1(C)N=N1; energy change -28 kcal/mol
4. CNC(C)C(=N)C=N; energy change -56 kcal/mol

---

# [BH3-][S+](C)C(=O)C[N+](=O)[O-]
1. [BH3-][S+](C)C(=O)/C=[N+](/[O-])O; energy change 5 kcal/mol  ([1,3] hydrogen shift)
2. [BH3-][S+](C)C(=O)O[N+](=C)[O-]; energy change 13 kcal/mol  ([1,3] shift of a group)
3. [BH3-][S+](C)C(=O)CON=O; energy change -1 kcal/mol  ([1,2] shift of a group)